Calculated barriers (electronic energies, gas phase; closed-shell steps only; from a machine-learned potential)

# C=C1CNC2=C(N)C1(C)C2
- C=C1C[NH+]2[C-]3CC1(C)C32N: Ea = 115 ± 3 kJ/mol
- C=C(C)C1(C)CC(=N)C1=N: Ea = 210 ± 9 kJ/mol

* * *

# CCC1(N=N)CCC1=O
- CCC1=C(O)CC1.N#N: Ea = 60 ± 3 kJ/mol
- CC/C(CC=C=O)=N/N: Ea = 174 ± 3 kJ/mol
- CCC1=NNC(=O)CC1: Ea = 180 ± 3 kJ/mol
- CCC1=NNCCC1=O: Ea = 212 ± 9 kJ/mol
- C=C(CC)N=N.C=C=O: Ea = 214 ± 3 kJ/mol

* * *

# CC#CC(=C=O)C(C)OC
- C=COC.CC=C=C=C=O: Ea = 253 ± 2 kJ/mol
- CC=C=C1C(=O)CC1OC: Ea = 286 ± 9 kJ/mol
- C=C=C=C(C=O)C(C)OC: Ea = 333 ± 2 kJ/mol
- CC(C)=C=C=C=O.CC=O: Ea = 380 ± 2 kJ/mol

* * *

# CCOC(C)(Cl)CCO
- CCO/C(C)=C\CO.Cl: Ea = 133 ± 3 kJ/mol
- C=C(CCO)OCC.Cl: Ea = 147 ± 3 kJ/mol
- C=C.CC(O)(Cl)CCO: Ea = 272 ± 3 kJ/mol
- C=CC(C)(Cl)OCC.O: Ea = 305 ± 3 kJ/mol
- C=C(Cl)CCO.CCO: Ea = 318 ± 3 kJ/mol
- C=O.CCOC(C)(C)Cl: Ea = 397 ± 3 kJ/mol
- C=C(Cl)OCC.CCO: Ea = 503 ± 9 kJ/mol
- CCOC(Cl)CCCO: Ea = 577 ± 9 kJ/mol

* * *

# CC[C@H]1[C@@H]2CC[C@@]1(N)O2
- CC/C=C(\N)CCC=O: Ea = 122 ± 3 kJ/mol
- CC[C@@H]1C(N)=CC[C@@H]1O: Ea = 152 ± 3 kJ/mol
- CC/C=C/CCC(N)=O: Ea = 189 ± 3 kJ/mol
- CC[C@H]1C=CC[C@@]1(N)O: Ea = 296 ± 3 kJ/mol
- CCCC1CCC(=N)O1: Ea = 347 ± 3 kJ/mol
- CC[C@@H]1OC(=N)[C@H]1CC: Ea = 383 ± 3 kJ/mol

* * *

# C[SiH2][C@H](F)[C@@](F)(CN)C(F)=S
- C[SiH2][C@H](F)[C@@]1(F)CNC1=S.F: Ea = 157 ± 3 kJ/mol
- C=N.C[SiH2]C(F)/C(F)=C(\F)S: Ea = 171 ± 3 kJ/mol
- C[Si@H](F)[C@H](F)[C@](F)(C=S)CN: Ea = 180 ± 3 kJ/mol
- C[Si@H]1NC[C@@](F)(C(F)=S)[C@H]1F.[H][H]: Ea = 200 ± 3 kJ/mol
- C[Si@@H](F)C[C@@](F)(CN)C(F)=S: Ea = 211 ± 3 kJ/mol
- C[SiH2]/C(F)=C(\CN)C(F)=S.F: Ea = 266 ± 3 kJ/mol
- C/[SiH]=C/F.NC/C(F)=C(\F)S: Ea = 284 ± 3 kJ/mol